Computed reactions, easiest found (gas phase, electronic energies; relative to separate molecules; from a machine-learned potential, ±3 kJ/mol)

{
 "reactant": "CC(=O)CS(=O)(=O)Cl.F",
 "reactions_kj_mol": [
  {
   "product": "CC(O)(F)CS(=O)(=O)Cl",
   "barrier": 148,
   "reaction_energy": -49,
   "type": "addition"
  },
  {
   "product": "CC(=O)CS(=O)(O)(F)Cl",
   "barrier": 152,
   "reaction_energy": 119,
   "type": "addition"
  }
 ]
}